Loss of acetic acid, calculated barrier and reaction energy (electronic energies, gas phase; products apart; closed-shell steps only)

(barrier, reaction energy; kcal/mol)
- CC(=O)CC(C)OC(C)=O → C/C=C\C(C)=O.CC(=O)O: 45.1 ± 0.4, 16.9 ± 0.4
- CC(=O)OC([SiH3])CS → CC(=O)O.[SiH2]=CCS: 61.7 ± 0.6, 30.7 ± 0.6
- CC(=O)OC(CN)CC#N → CC(=O)O.N#CC/C=C\N: 56.5 ± 0.7, 12.0 ± 0.7
- CC(=O)OC(C)CF → C=CCF.CC(=O)O: 52.6 ± 0.6, 18.7 ± 0.6
- CC(=O)OC(C=O)CN → CC(=O)O.N/C=C\C=O: 58.7 ± 0.7, -2.0 ± 0.6
- CC(=O)OC(CO)C(F)F → CC(=O)O.O/C=C\C(F)F: 56.9 ± 0.7, 9.7 ± 0.7
- CC(=O)OC(CN)B(O)O → CC(=O)O.N/C=C\B(O)O: 50.6 ± 0.7, 4.3 ± 0.7
- C#CCC(C)OC(C)=O → C#C/C=C\C.CC(=O)O: 48.7 ± 0.4, 14.1 ± 0.4
- CC(=O)OC(C)CN → C/C=C\N.CC(=O)O: 53.9 ± 0.6, 13.2 ± 0.6
- CC(=O)OC(C)CC(=O)O → C/C=C\C(=O)O.CC(=O)O: 47.1 ± 0.4, 16.4 ± 0.4
- CC(=O)OC(C)CO → C=CCO.CC(=O)O: 49.4 ± 0.3, 19.8 ± 0.3
- CC(=O)OC(CCC#N)C(C)(C)C → CC(=O)O.CC(C)(C)/C=C\CC#N: 68.4 ± 0.9, 21.3 ± 0.9
- CC(=O)OC(CCF)C(C)=O → CC(=O)/C=C/CF.CC(=O)O: 55.8 ± 0.8, 15.6 ± 0.8
- CC(=O)OC(C=O)COC(F)(F)F → CC(=O)O.O=C/C=C/OC(F)(F)F: 74.2 ± 0.9, 10.4 ± 0.9
- CC(=O)OC([SiH3])CC(N)=O → CC(=O)O.NC(=O)/C=C/[SiH3]: 46.8 ± 0.7, 11.1 ± 0.7